Substitution at carbon, calculated reaction energy and barrier (electronic energies, gas phase; relative to the pair in contact; products in contact; closed-shell steps only)

reaction energy, barrier in kJ/mol
CN=[N+]=[N-].[OH-] | CO.[N-]=[N+]=[N-] | -169 ± 1 | 49 ± 1
SCC1CCC1.[C-]#N | N#CCC1CCC1.[SH-] | -52 ± 2 | 144 ± 2
N#CCCS.[Cl-] | N#CCCCl.[SH-] | 93 ± 2 | 151 ± 2
FCCS.[Cl-] | FCCCl.[SH-] | 94 ± 2 | 286 ± 1
SCCc1ccccc1.[Br-] | BrCCc1ccccc1.[SH-] | 115 ± 3 | 156 ± 3
CC(=O)OCS.[Br-] | CC(=O)OCBr.[SH-] | 116 ± 2 | 147 ± 2
OCCCS.[N-]=[N+]=[N-] | [N-]=[N+]=NCCCO.[SH-] | 91 ± 2 | 173 ± 2
CN=[N+]=[N-].[NH2-] | CN.[N-]=[N+]=[N-] | -228 ± 2 | 39 ± 1
O=[N+]([O-])CS.[N-]=[N+]=[N-] | O=N[O-].[N-]=[N+]=NCS | 9 ± 2 | 120 ± 2
CSCS.[Br-] | C[S-].SCBr | 173 ± 2 | 178 ± 2
SCOc1ccccc1.[Cl-] | ClCOc1ccccc1.[SH-] | 111 ± 3 | 162 ± 3
CC(=O)[O-].NCCS | CC(=O)OCCN.[SH-] | 43 ± 2 | 130 ± 3
CSCS.[Br-] | CSCBr.[SH-] | 113 ± 2 | 156 ± 1
CS(=O)(=O)CS.O=N[O-] | CS(=O)(=O)CON=O.[SH-] | 103 ± 3 | 308 ± 3
CC(C)(C)CN=[N+]=[N-].[NH2-] | CC(C)(C)CN.[N-]=[N+]=[N-] | -211 ± 3 | 80 ± 3
CS(=O)(=O)CS.[Cl-] | CS(=O)[O-].SCCl | 96 ± 2 | 173 ± 2
COCCN=[N+]=[N-].[Br-] | COCCBr.[N-]=[N+]=[N-] | 78 ± 2 | 145 ± 2
FCCS.[C-]#N | N#CCCS.[F-] | -47 ± 2 | 116 ± 2
CCS.C[S-] | CCSC.[SH-] | -5 ± 1 | 121 ± 2
OCS.[Br-] | OCBr.[SH-] | 101 ± 1 | 180 ± 1
CS(=O)(=O)CS.[Br-] | CS(=O)(=O)CBr.[SH-] | 131 ± 3 | 206 ± 3
[N-]=[N+]=NCCF.[OH-] | [F-].[N-]=[N+]=NCCO | -81 ± 2 | 66 ± 2
[Cl-].[N-]=[N+]=NCOC(F)(F)F | [N-]=[N+]=NCCl.[O-]C(F)(F)F | -10 ± 3 | 70 ± 3
C#CCS.C=[O+]C | C#CC[SH+]C.C=O | -77 ± 2 | 203 ± 2
CC(=O)CS.[Cl-] | CC(=O)CCl.[SH-] | 119 ± 2 | 290 ± 2